Computed activation energies (electronic energies, gas phase; relative to separate molecules; closed-shell steps only; machine-learned potential)

C1(=[S:1])[NH:2][O:3][CH2:4][O:5]1>>C1(=[O:5])[S:1][NH:2]1.[O:3]=[CH2:4]
broken N2–O3, C4–O5; formed S1–N2
barrier 146 ± 2 kJ/mol

C1OC(=[S:1])[NH:2]O1>>C1OC([SH:1])=[N:2]O1
broken N2–H3; formed S1–H3
barrier 172 ± 2 kJ/mol

S=[C:1]1[NH:2]O[CH2:3][O:4]1>>S=[C:1]=[N:2]O[CH:3]=[O:4].[H:5][H:6]
broken C1–O4, N2–H5, C3–H6; formed H5–H6
barrier 298 ± 2 kJ/mol

C/C(N)=C1\CP(N)[N:1](C)[O:2]1>>C/C(N)=C(\CP(N)#[N+:1]C)[O-:2]
broken N1–O2
barrier 46 ± 3 kJ/mol

CO[CH2:1][N:2](C(C)Cl)[O:3]C>>CO/[CH:1]=[N:2]\C(C)Cl.C[OH:3]
broken C1–H4, N2–O3; formed O3–H4
barrier 252 ± 3 kJ/mol

COC[N:1]([O:2]C)[CH:3](C)Cl>>COC/[N:1]=[C:3](\C)Cl.C[OH:2]
broken N1–O2, C3–H4; formed O2–H4
barrier 268 ± 3 kJ/mol

COC[N:1](OC)[CH:2](Cl)[CH3:3]>>COC[NH:1]OC.Cl[CH:2]=[CH2:3]
broken N1–C2, C3–H4; formed N1–H4
barrier 345 ± 3 kJ/mol

SSC[CH2:4][CH2:3][O:2]C=[CH2:1]>>C([CH3:1])=[O:2].SSC[CH:4]=[CH2:3]
broken O2–C3, C4–H5; formed C1–H5
barrier 216 ± 2 kJ/mol

C=COCC[CH2:1][S:2][SH:3]>>C=COCC[CH:1]=[S:2].[SH2:3]
broken C1–H4, S2–S3; formed S3–H4
barrier 306 ± 3 kJ/mol

SSCC[CH2:3]O[CH:2]=[CH2:1]>>SSCC[CH:3]1O[CH2:2][CH2:1]1
broken C3–H4; formed C1–C3, C2–H4
barrier 342 ± 9 kJ/mol

COC(=O)C1C=C[CH2:1][O:3][O:2]1>>COC(=O)C(/C=C\[CH:1]=[O:3])[OH:2]
broken C1–H4, O2–O3; formed O2–H4
barrier 188 ± 9 kJ/mol

COC(=O)[CH:3]1[CH:2]=C[CH2:1][O:5][O:4]1>>COC(=O)[C:3]([CH2:2]/C=[CH:1]\[OH:5])=[O:4]
broken C1–H6, C3–H7, O4–O5; formed C2–H7, O5–H6
barrier 231 ± 2 kJ/mol

CO[C:4](C1C=C[CH2:1][O:3][O:2]1)=[O:5]>>CO[C@@:4]1([OH:5])[C@H](/C=C\[CH:1]=[O:3])[O:2]1
broken C1–H6, O2–O3; formed O2–C4, O5–H6
barrier 255 ± 2 kJ/mol

CO[C:3](C1OO[CH2:1]C=[CH:2]1)=[O:4]>>CO[C@@H:3]1[C@H]2OO[CH:1]=C[C@H:2]2[O:4]1
broken C1–H5; formed C2–O4, C3–H5
barrier 343 ± 9 kJ/mol

BNP(F)[C:1]#C[NH:2][CH2:3][OH:4]>>BNP(F)[CH:1]=C=[NH:2].[CH2:3]=[O:4]
broken N2–C3, O4–H5; formed C1–H5
barrier 158 ± 3 kJ/mol

BNP(F)C#C[NH:1][CH2:2][OH:3]>>BNP(F)C#C[NH2:1].[CH2:2]=[O:3]
broken N1–C2, O3–H4; formed N1–H4
barrier 225 ± 3 kJ/mol

BNP(F)C#C[NH:1][CH2:2][OH:3]>>BNP(F)C#C[N:1]=[CH2:2].[OH2:3]
broken N1–H4, C2–O3; formed O3–H4
barrier 234 ± 3 kJ/mol

BN[P:1](C#C[NH:3]CO)[F:2]>>BN[P:1]=C=C=[N:3]CO.[FH:2]
broken P1–F2, N3–H4; formed F2–H4
barrier 237 ± 3 kJ/mol

BN[P:1](C#[C:3]NCO)[F:2]>>BN[P:1]=C=[C:3](NCO)[F:2]
broken P1–F2; formed F2–C3
barrier 263 ± 3 kJ/mol

B[NH:1][P:2](C#CNCO)[F:3]>>B/[N:1]=[P:2]/C#CNCO.[FH:3]
broken N1–H4, P2–F3; formed F3–H4
barrier 269 ± 3 kJ/mol

ClC1=[C:2]2C[CH:3]2[NH:4]1.N#C[SiH:1](O)F>>N#C[Si@@:1](O)(F)[C@@H:3]1C[C-:2]=C(Cl)[NH2+:4]1
broken Si1–H5, C2–C3; formed Si1–C3, H5–N4
barrier 77 ± 3 kJ/mol

CC1=[C:1](C(C)(N)P)O[NH:2][CH2:3][O:4]1>>CC([C@H:1](O[N:2]=[CH2:3])[C@](C)(N)P)=[O:4]
broken N2–H5, C3–O4; formed C1–H5
barrier 208 ± 3 kJ/mol

CC1=[C:1](C(C)(N)P)O[NH:2][CH2:3][O:4]1>>CC([C@@H:1](O[N:2]=[CH2:3])[C@](C)(N)P)=[O:4]
broken N2–H5, C3–O4; formed C1–H5
barrier 216 ± 3 kJ/mol

CC1=C(C(C)(N)P)O[NH:1][CH2:2][O:3]1>>C/C(=C(/O[N:1]=[CH2:2])C(C)(N)P)[OH:3]
broken N1–H4, C2–O3; formed O3–H4
barrier 216 ± 3 kJ/mol

Br[C@H]1C[C@@H:2]([CH3:1])[C@H:3]1N=[NH:4]>>BrC(C[CH:2]=[CH2:1])/[CH:3]=N/[NH2:4]
broken C1–H5, C2–C3; formed N4–H5
barrier 211 ± 2 kJ/mol

C[C@@H]1C[C@H:1](Br)[C@@H:2]1N=[NH:3]>>CC(C[CH2:1]Br)[CH:2]=[N+]=[N-:3]
broken C1–C2, N3–H4; formed C1–H4
barrier 230 ± 2 kJ/mol

C[C@@H:1]1C[C@H](Br)[C@@H:2]1N=[NH:3]>>C[CH2:1]CC(Br)[CH:2]=[N+]=[N-:3]
broken C1–C2, N3–H4; formed C1–H4
barrier 276 ± 2 kJ/mol

C[C@H]1C[C@@H](Br)[C@H:1]1[N:2]=[NH:3]>>C[C@H]1C[C@@H](Br)[CH2:1]1.[N:2]#[N:3]
broken C1–N2, N3–H4; formed C1–H4
barrier 278 ± 9 kJ/mol

C[S+:3](C)[CH2-:2].FC(F)c1cccc[n:1]1>>C[S:3]C.FC(F)c1cccc[n+:1]1[CH2-:2]
broken C2–S3; formed N1–C2
barrier 162 ± 4 kJ/mol

FC(F)c1n[cH:1]cc[cH:2]1.[CH2-][S+](C)[CH3:3]>>[CH2-][S+](C)[CH2:3][CH:1]1C=C[CH2:2]C(C(F)F)=N1
broken C3–H4; formed C1–C3, C2–H4
barrier 293 ± 4 kJ/mol

OC1=C(Br)[CH2:1][BH:2][N:3]1[OH:4]>>O/C(C(Br)=[CH2:1])=[N:3]/[BH:2][OH:4]
broken C1–B2, N3–O4; formed B2–O4
barrier 79 ± 2 kJ/mol

OC1=C(Br)[CH2:1][BH:2]N1O>>OC1=[N+](O)[BH2-:2][CH:1]=C1Br
broken C1–H3; formed B2–H3
barrier 104 ± 2 kJ/mol

ON1BC[C:2](Br)=C1[OH:1]>>ON1BC[CH:2](Br)C1=[O:1]
broken O1–H3; formed C2–H3
barrier 250 ± 2 kJ/mol

C[C@H]1S[C@H:3]([N:2]=C=[CH2:1])[CH2:4]1>>C([CH3:1])#[N:2].CC1S[CH:3]=[CH:4]1
broken N2–C3, C4–H5; formed C1–H5
barrier 154 ± 2 kJ/mol

C=[C:1]=N[C@@H:2]1C[C@@H:3](C)[S:4]1>>C=[CH:1]/N=[CH:2]\C[C:3](C)=[S:4]
broken C2–S4, C3–H5; formed C1–H5
barrier 206 ± 2 kJ/mol

C=C=N[C@@H:1]1[CH2:2][C@@H:3](C)[S:4]1>>C=C=N[CH:1]=[S:4].C[CH:3]=[CH2:2]
broken C1–C2, C3–S4
barrier 244 ± 9 kJ/mol

C=C=N[C@@H]1C[C@@H:1]([CH3:2])[S:3]1>>C=C=NC(C[CH:1]=[CH2:2])[SH:3]
broken C1–S3, C2–H4; formed S3–H4
barrier 246 ± 9 kJ/mol